Loss of carbon dioxide, calculated (gas phase, electronic energies; products apart; closed-shell steps only; machine-learned potential, ±0.7 kcal/mol)

(reaction energy; kcal/mol)
NN1C(=O)ON1O>>NNN=O.O=C=O  -52.0
C=C(OC(Br)C(=C)N)C(=O)O>>C=COC(Br)C(=C)N.O=C=O  -6.8
[NH+]#CN(CC(=O)O)[B-](F)(F)F>>CN(C#[NH+])[B-](F)(F)F.O=C=O  2.2
CC(S)C(=C=S)COC=O>>C=C(C=S)C(C)S.O=C=O  -23.0